Computed reactions, easiest found (gas phase, electronic energies; relative to separate molecules; products apart, ions in contact; closed-shell steps only)

C[C@@H]1CN[C@]12CCN2
- CC1CN=C1CCN: reaction energy -10 ± 1 kcal/mol; Ea = 52 ± 1 kcal/mol
- CC(CN)C1=NCC1: reaction energy -10 ± 1 kcal/mol; Ea = 52 ± 1 kcal/mol
- C=C.CC1CNC1=N: reaction energy +5 ± 1 kcal/mol; Ea = 62 ± 1 kcal/mol  (retro-[2+2] cycloaddition)

---

NC[C@@]1(N)C[C@@H]1O
- CC(O)C(=N)CN: reaction energy -15 ± 1 kcal/mol; Ea = 50 ± 1 kcal/mol
- CC(N)(C=O)CN: reaction energy -18 ± 1 kcal/mol; Ea = 65 ± 2 kcal/mol
- C/C(O)=C(/N)CN: reaction energy -16 ± 1 kcal/mol; Ea = 67 ± 1 kcal/mol
- NCC1(N)C=C1.O: reaction energy +37 ± 1 kcal/mol; Ea = 86 ± 1 kcal/mol  (loss of water)

---

C=CC(S)C=S.N=C(O)NN
- C=C[C@@H](S)[C@@H]([S-])[NH2+]NC(=N)O: reaction energy -2 ± 1 kcal/mol; Ea = 9 ± 1 kcal/mol  (addition)
- N/N=C(/O)NCCC(S)C=S: reaction energy -18 ± 1 kcal/mol; Ea = 43 ± 1 kcal/mol  (addition)
- C[C@@H](/N=C(\O)NN)[C@H](S)C=S: reaction energy -20 ± 1 kcal/mol; Ea = 53 ± 1 kcal/mol  (addition)

---

C=CCCC1C=NC1
- C=CCC/C=C/N=C: reaction energy -6 ± 1 kcal/mol; Ea = 34 ± 1 kcal/mol  (ring opening)
- C1=N[C@@H]2CCCC[C@H]12: reaction energy -20 ± 1 kcal/mol; Ea = 37 ± 1 kcal/mol
- C=CCC/C=C\N=C: reaction energy -6 ± 1 kcal/mol; Ea = 40 ± 1 kcal/mol  (ring opening)
- C[C@@H]1CC[C@@H]2C=N[C@H]12: reaction energy -22 ± 1 kcal/mol; Ea = 41 ± 1 kcal/mol
- C1=CC[C@@H]2NC[C@@H]2C1: reaction energy -18 ± 1 kcal/mol; Ea = 48 ± 1 kcal/mol
- [C-]#[N+]CCCCC=C: reaction energy -9 ± 1 kcal/mol; Ea = 77 ± 1 kcal/mol
- C1=NCC12CCCC2: reaction energy -17 ± 1 kcal/mol; Ea = 97 ± 1 kcal/mol

---

CC#CO[C@@]1(Cl)C[C@@H]1O
- CC=C=O.OC1C=C1Cl: reaction energy +6 ± 1 kcal/mol; Ea = 45 ± 1 kcal/mol

---

CC#CCC(S)OCO
- CC#CCC=S.OCO: reaction energy +17 ± 1 kcal/mol; Ea = 41 ± 1 kcal/mol
- C=O.CC#CCC(O)S: reaction energy +18 ± 1 kcal/mol; Ea = 50 ± 1 kcal/mol  (loss of formaldehyde)
- CC#C/C=C/OCO.S: reaction energy +20 ± 1 kcal/mol; Ea = 60 ± 1 kcal/mol  (loss of hydrogen sulfide)
- C/C=C1\CC(OCO)S1: reaction energy -15 ± 1 kcal/mol; Ea = 70 ± 1 kcal/mol
- CC#C/C=C/S.OCO: reaction energy +14 ± 1 kcal/mol; Ea = 71 ± 1 kcal/mol
- CC#CC.OCOC=S: reaction energy +10 ± 1 kcal/mol; Ea = 78 ± 1 kcal/mol
- CC1=CCC(S)OCO1: reaction energy -23 ± 1 kcal/mol; Ea = 79 ± 1 kcal/mol

---

CC/C=C/[NH+]=C(/C)O
- C=C.C=C/[NH+]=C(/C)O: reaction energy +30 ± 1 kcal/mol; Ea = 78 ± 2 kcal/mol  (loss of ethylene)

---

C=CC(=O)OC(C)C
- C=CC.C=CC(=O)O: reaction energy +19 ± 1 kcal/mol; Ea = 51 ± 1 kcal/mol  (loss of propene)
- CC(C)=O.CC=C=O: reaction energy +26 ± 1 kcal/mol; Ea = 64 ± 1 kcal/mol  (loss of acetone)
- C=C=C(O)OC(C)C: reaction energy +44 ± 1 kcal/mol; Ea = 77 ± 1 kcal/mol  ([1,3] hydrogen shift)
- C=C=C=O.CC(C)O: reaction energy +58 ± 1 kcal/mol; Ea = 84 ± 1 kcal/mol
- CC1C(=O)OC1(C)C: reaction energy -5 ± 1 kcal/mol; Ea = 97 ± 1 kcal/mol